[R]c1ccccn1 with silane (addition): calculated barriers for 21 substituents R (gas phase, no zero-point energy; relative to separate molecules; lowest routes found; from a machine-learned potential, ±0.7 kcal/mol)

R = isopropyl: CC(C)c1ccccn1.[SiH4] → CC(C)C1=NCC=CC1[SiH3]

barrier, kcal/mol
CP(C)c1ccccn1.[SiH4] → CP(C)C1=NCC=CC1[SiH3]: 42.3
OB(O)c1ccccn1.[SiH4] → OB(O)C1=NCC=CC1[SiH3]: 42.4
C=Cc1ccccn1.[SiH4] → C=CC1=NCC=CC1[SiH3]: 42.8
CC(=O)Oc1ccccn1.[SiH4] → CC(=O)OC1=NCC=CC1[SiH3]: 40.7
FC(F)(F)c1ccccn1.[SiH4] → FC(F)(F)C1=NCC=CC1[SiH3]: 44.0
OCc1ccccn1.[SiH4] → OCC1=NCC=CC1[SiH3]: 41.3
CCc1ccccn1.[SiH4] → CCC1=NCC=CC1[SiH3]: 41.7
Oc1ccccn1.[SiH4] → OC1=NCC=CC1[SiH3]: 42.3
CC#Cc1ccccn1.[SiH4] → CC#CC1=NCC=CC1[SiH3]: 42.6
Fc1ccc(-c2ccccn2)cc1.[SiH4] → Fc1ccc(C2=NCC=CC2[SiH3])cc1: 41.4
COc1ccccn1.[SiH4] → COC1=NCC=CC1[SiH3]: 41.2
[SiH4].c1ccc(-c2ccncc2)nc1 → [SiH3]C1C=CCN=C1c1ccncc1: 41.9
Nc1ccccn1.[SiH4] → NC1=NCC=CC1[SiH3]: 41.2
CN(C)c1ccccn1.[SiH4] → CN(C)C1=NCC=CC1[SiH3]: 40.6
FC(F)c1ccccn1.[SiH4] → FC(F)C1=NCC=CC1[SiH3]: 42.4
CC(=O)Nc1ccccn1.[SiH4] → CC(=O)NC1=NCC=CC1[SiH3]: 42.4
NC(=O)c1ccccn1.[SiH4] → NC(=O)C1=NCC=CC1[SiH3]: 43.3
COCc1ccccn1.[SiH4] → COCC1=NCC=CC1[SiH3]: 41.9
CC(=O)Cc1ccccn1.[SiH4] → CC(=O)CC1=NCC=CC1[SiH3]: 41.8
CC(C)c1ccccn1.[SiH4] → CC(C)C1=NCC=CC1[SiH3]: 42.0
COc1ccc(-c2ccccn2)cc1.[SiH4] → COc1ccc(C2=NCC=CC2[SiH3])cc1: 41.7